Lowest calculated barriers found (electronic energies, gas phase; reactants and products apart; ±0.7 kcal/mol)

product, barrier, reaction energy (kcal/mol)

From C=CC(OC)OC(=C)NO
CO/C=C\CCC(=O)NO	24	-30  ([3,3] sigmatropic shift)
CO/C=C/CCC(=O)NO	26	-32  ([3,3] sigmatropic shift)
CO[C@@H]1O/C(=N/O)C[C@@H]1C	42	-39
C=C(NO)O/C=C\C.C=O	49	12  (loss of formaldehyde)
C=C=COC.CC(=O)NO	49	7

---

From ClCC1C[SiH2]1.O=C1[C@H]2S[C@@H]12
ClC[C@@H]1C[Si@H]1O[C@H]1[C@H]2S[C@@H]12	33	-43  (addition)

---

From COc1ccc(NC(=O)NCN)cc1
C=NC(=O)Nc1ccc(OC)cc1.N	46	18  (loss of ammonia)
COc1ccc([NH2+]/C([O-])=N/CN)cc1	50	34  ([1,3] hydrogen shift)
COC1=CC/C(=N/C(=O)NCN)C=C1	78	26  ([1,3] hydrogen shift)